Calculated reaction path (gas phase, no zero-point energy; machine-learned potential, ±3 kJ/mol)

C=C/N=C(\C)C(=C)CC → C=C(CC)C1(C)CC=N1 (ring closure (ring of 4))

22
reactant, positions in Å
C 2.283 2.157 1.152
C 1.026 2.134 0.700
N 0.445 1.099 -0.035
C 0.239 -0.072 0.444
C 0.491 -0.475 1.872
C -0.309 -1.085 -0.490
C -0.472 -2.358 -0.106
C -0.677 -0.635 -1.877
C -2.012 0.107 -1.908
H 2.676 3.049 1.613
H 2.939 1.306 1.036
H 0.400 3.016 0.781
H 1.270 -1.236 1.925
H -0.414 -0.903 2.301
H 0.805 0.377 2.465
H -0.852 -3.095 -0.799
H -0.235 -2.700 0.892
H -0.729 -1.513 -2.522
H 0.105 0.017 -2.260
H -1.976 0.982 -1.262
H -2.244 0.441 -2.918
H -2.820 -0.540 -1.568

22
transition state, 176 kJ/mol above the reactant
C 1.797 1.497 0.576
C 0.566 2.203 0.678
N -0.449 1.415 0.420
C 0.094 0.165 0.705
C 0.249 -0.229 2.156
C -0.121 -0.913 -0.281
C -0.130 -2.204 0.086
C -0.284 -0.513 -1.725
C -1.694 -0.034 -2.070
H 2.697 1.789 1.108
H 1.963 0.979 -0.358
H 0.439 3.257 0.906
H 1.086 -0.908 2.303
H -0.662 -0.738 2.484
H 0.396 0.651 2.772
H -0.249 -2.984 -0.655
H -0.031 -2.515 1.114
H -0.025 -1.368 -2.350
H 0.428 0.282 -1.957
H -1.954 0.840 -1.479
H -1.754 0.226 -3.126
H -2.424 -0.818 -1.870

22
product, 37 kJ/mol relative to the reactant
C 1.579 1.124 0.456
C 0.534 2.191 0.356
N -0.520 1.496 0.607
C 0.321 0.248 0.780
C 0.262 -0.227 2.214
C 0.017 -0.803 -0.257
C -0.024 -2.105 0.039
C -0.245 -0.333 -1.667
C -1.728 -0.053 -1.915
H 2.291 1.223 1.274
H 2.107 0.880 -0.465
H 0.562 3.256 0.150
H 1.017 -0.987 2.407
H -0.720 -0.639 2.439
H 0.442 0.615 2.881
H -0.209 -2.836 -0.737
H 0.115 -2.479 1.042
H 0.102 -1.099 -2.362
H 0.330 0.570 -1.878
H -2.094 0.711 -1.233
H -1.890 0.285 -2.938
H -2.312 -0.959 -1.757

Bond lengths, start to saddle to product (Å; atoms in order): C1–C4 3.11, 2.17, 1.57


CC(=O)C(N)(N)/N=C\F → F.[C-]#[N+]C(N)(N)C(C)=O (loss of hydrogen fluoride)

17
reactant, positions in Å
C 1.424 0.589 -1.251
C 0.892 -0.508 -0.375
O 1.310 -1.644 -0.411
C -0.166 -0.145 0.704
N -1.025 -1.259 1.051
N 0.666 0.289 1.806
N -0.978 1.006 0.336
C -1.695 0.982 -0.680
F -1.774 -0.063 -1.537
H 2.384 0.291 -1.660
H 1.513 1.509 -0.680
H 0.730 0.764 -2.073
H -1.611 -1.507 0.263
H -0.421 -2.060 1.209
H 1.072 -0.509 2.275
H 0.104 0.803 2.471
H -2.329 1.798 -0.993

17
transition state, 202 kJ/mol above the reactant
C 0.828 -0.290 -1.550
C 1.060 -0.492 -0.089
O 2.066 -0.967 0.382
C -0.109 -0.162 0.904
N -1.218 -1.087 0.774
N 0.399 -0.098 2.217
N -0.669 1.136 0.526
C -1.002 2.052 -0.092
F -0.754 2.232 -2.107
H 1.708 -0.625 -2.088
H 0.583 0.750 -1.790
H -0.037 -0.870 -1.877
H -1.594 -1.092 -0.167
H -0.889 -2.019 0.995
H 1.275 -0.597 2.279
H -0.276 -0.404 2.901
H -1.279 2.873 -0.764

17
product, 34 kJ/mol relative to the reactant
C 1.112 -0.459 -1.497
C 1.176 -0.711 -0.021
O 2.088 -1.290 0.518
C -0.034 -0.282 0.858
N -1.053 -1.323 0.854
N 0.435 0.029 2.159
N -0.655 0.875 0.262
C -1.139 1.797 -0.260
F -2.162 3.900 -1.863
H 1.847 -1.081 -1.997
H 1.334 0.592 -1.686
H 0.116 -0.649 -1.894
H -1.446 -1.462 -0.069
H -0.635 -2.191 1.163
H 1.246 -0.536 2.372
H -0.292 -0.102 2.845
H -1.848 3.233 -1.291

Changing bonds at start, saddle and product (Å; atoms numbered as listed): C8–F9 1.35, 2.04, 2.84; C8–H17 1.08, 1.10, 1.90; F9–H17 2.02, 1.58, 0.93


C=C1COCC(SN)C1 → C=C(C)CC(C=O)SN

20
reactant, positions in Å
C -0.786 -0.398 2.074
C -0.910 0.144 0.863
C -1.953 -0.323 -0.120
O -1.553 -0.081 -1.463
C -0.163 -0.303 -1.628
C 0.614 0.848 -1.000
S 2.379 0.482 -0.918
N 2.384 -0.842 0.160
C -0.037 1.247 0.343
H -1.425 -1.211 2.393
H -0.046 -0.039 2.775
H -2.161 -1.387 0.027
H -2.881 0.233 0.016
H 0.029 -0.366 -2.696
H 0.131 -1.247 -1.158
H 0.595 1.702 -1.681
H 2.891 -0.619 1.003
H 2.790 -1.657 -0.274
H -0.660 2.128 0.168
H 0.720 1.518 1.077

20
transition state, 231 kJ/mol above the reactant
C -0.543 -1.091 1.081
C -1.142 0.159 0.866
C -2.291 0.114 0.079
O -1.472 -0.330 -1.589
C -0.198 -0.497 -1.370
C 0.487 0.768 -0.895
S 2.289 0.691 -0.906
N 2.614 -0.224 0.503
C -0.152 1.220 0.490
H -1.175 -1.968 1.163
H 0.420 -1.142 1.574
H -2.960 -0.732 0.161
H -2.739 1.030 -0.281
H 0.330 -1.197 -2.018
H -0.080 -1.211 -0.248
H 0.269 1.545 -1.629
H 3.221 0.295 1.121
H 3.056 -1.099 0.264
H -0.619 2.195 0.368
H 0.645 1.302 1.227

20
product, -18 kJ/mol relative to the reactant
C -1.148 -0.771 2.279
C -1.146 -0.197 0.892
C -2.255 -0.146 0.151
O -0.728 -0.290 -2.910
C 0.058 -0.335 -1.995
C 0.273 0.781 -1.005
S 1.878 1.542 -1.394
N 2.945 0.307 -0.897
C 0.196 0.315 0.438
H -2.141 -1.107 2.565
H -0.809 -0.030 3.006
H -3.189 -0.525 0.541
H -2.271 0.257 -0.851
H 0.707 -1.215 -1.842
H -0.463 -1.619 2.347
H -0.441 1.579 -1.219
H 3.543 0.626 -0.149
H 3.507 -0.014 -1.671
H 0.499 1.141 1.089
H 0.945 -0.468 0.589

Bond lengths, start to saddle to product (Å; atoms in order): C3–O4 1.42, 1.91, 3.42; C5–H15 1.10, 1.34, 4.56; C1–H15 3.46, 1.41, 1.09